[R]COP(=O)(O)OC: computed barriers against R (gas phase, no zero-point energy; closed-shell steps only; lowest routes found; from a machine-learned potential, ±3 kJ/mol)

R = chloro: COP(=O)(O)OCCl → COP1(O)(O)OC1Cl

barrier, reaction energy (kJ/mol)
cyano: 229, 176
chloro: 250, 184
trifluoromethyl: 252, 181
fluoromethyl: 259, 187
carbamoyl: 265, 189
trimethylsilyl: 267, 178
dihydroxyboryl: 268, 197
H: 279, 198
cyanomethyl: 284, 200
cyclopropyl: 287, 202